Easiest computed reactions found for COC(=O)OCS(C)=O, by partner (gas phase, no zero-point energy; reactants and products apart; closed-shell steps only; ±3 kJ/mol)

- diazomethane → COC1(OCS(C)=O)CN=NO1 (barrier 90 kJ/mol, reaction energy 42 kJ/mol)
- hydrogen chloride → COC(O)(Cl)OCS(C)=O (barrier 104 kJ/mol, reaction energy 32 kJ/mol)
- hydrogen fluoride → COC(O)(F)OCS(C)=O (barrier 140 kJ/mol, reaction energy 5 kJ/mol)
- hydrazine → CO.CS(=O)COC(=O)NN (barrier 165 kJ/mol, reaction energy -18 kJ/mol)
- hydrogen cyanide → [CH2-][S+](COC(=O)OC)OC=N (barrier 222 kJ/mol, reaction energy 67 kJ/mol)
- 1,3-butadiene → C=CC(C)O[S+]([CH2-])COC(=O)OC (barrier 277 kJ/mol, reaction energy 58 kJ/mol)